Partners for C=C(C)SC: lowest computed barriers found (gas phase, no zero-point energy; relative to separate molecules; ±0.6 kcal/mol)

| partner | products | barrier (kcal/mol) | reaction energy (kcal/mol) |
|---|---|---|---|
| formonitrile oxide | CSC1(C)CC=NO1 | 12.2 | -45.6 |
| 1,3-butadiene | CSC1(C)CC=CCC1 | 25.5 | -40.5 |
| methylenetrimethylphosphorane | C=C(CP(C)(C)(C)C)SC | 26.6 | 4.6 |
| 2-methoxybutadiene | COC1=CCCC(C)(SC)C1 | 29.1 | -40.5 |
| vinyl alcohol | CSC(C)(C)CC=O | 29.6 | -29.0 |
| hydrogen fluoride | CSC(C)(C)F | 38.2 | -14.6 |
| phosphine | CSC(C)CP | 50.3 | -20.8 |